Computed reactions, easiest found (gas phase, electronic energies; reactants and products apart; closed-shell steps only; from a machine-learned potential)

{"reactant": "C=C.C=P", "reactions_kj_mol": [{"product": "C1CPC1", "reaction_energy": -130, "barrier": 123, "error": 8, "type": "[2+2] cycloaddition"}, {"product": "C=PCC", "reaction_energy": -123, "barrier": 124, "error": 1, "type": "addition"}, {"product": "C=CPC", "reaction_energy": -125, "barrier": 211, "error": 8, "type": "addition"}]}

{"reactant": "C/C(O[S+]=O)=C(\\N)[O-].C=COC(=O)F", "reactions_kj_mol": [{"product": "C/C(O[S+]=O)=C(/[O-])NCCOC(=O)F", "reaction_energy": -87, "barrier": 273, "error": 9, "type": "addition"}, {"product": "C/C(O[S+]=O)=C(/[O-])NC(C)OC(=O)F", "reaction_energy": -110, "barrier": 310, "error": 9, "type": "addition"}]}

{"reactant": "C=CC(=C)C.CBC", "reactions_kj_mol": [{"product": "C=C(C)C(C)B(C)C", "reaction_energy": -122, "barrier": 20, "error": 2, "type": "addition"}, {"product": "C=CC(C)(C)B(C)C", "reaction_energy": -112, "barrier": 26, "error": 2, "type": "addition"}, {"product": "C/C=C(/C)CB(C)C", "reaction_energy": -132, "barrier": 87, "error": 2, "type": "addition"}, {"product": "CB(C)CC=C(C)C", "reaction_energy": -134, "barrier": 101, "error": 2, "type": "addition"}, {"product": "C=C(C)C(BC)CC", "reaction_energy": -79, "barrier": 105, "error": 2}]}

{"reactant": "C=CC(=O)O.CN(C)C", "reactions_kj_mol": [{"product": "C/C=C(/O)OCN(C)C", "reaction_energy": 35, "barrier": 215, "error": 9, "type": "addition"}, {"product": "CN(C)CCC=C(O)O", "reaction_energy": 10, "barrier": 256, "error": 3, "type": "addition"}, {"product": "C=CC(O)(OC)N(C)C", "reaction_energy": 41, "barrier": 298, "error": 3}, {"product": "CN(C)CCCC(=O)O", "reaction_energy": -106, "barrier": 316, "error": 3, "type": "addition"}, {"product": "CCC(C(=O)O)N(C)C", "reaction_energy": -98, "barrier": 323, "error": 3}]}

{"reactant": "O/C=C/C(O)=S", "reactions_kj_mol": [{"product": "O=C(S)/C=C/O", "reaction_energy": 1, "barrier": 123, "error": 2, "type": "[1,3] hydrogen shift"}, {"product": "OC1=CC(O)S1", "reaction_energy": 83, "barrier": 142, "error": 2, "type": "ring closure (ring of 4)"}, {"product": "O=C/C=C(\\O)S", "reaction_energy": -7, "barrier": 277, "error": 2, "type": "[1,5] hydrogen shift"}, {"product": "O=C1SC1CO", "reaction_energy": 59, "barrier": 292, "error": 2}]}

{"reactant": "C=N/C=C(\\CCC)OCC", "reactions_kj_mol": [{"product": "C=NC(CC)C(=O)CCC", "reaction_energy": -63, "barrier": 276, "error": 9, "type": "[1,3] shift of a group"}, {"product": "C=C.C=N/C=C(/O)CCC", "reaction_energy": 78, "barrier": 291, "error": 3, "type": "loss of ethylene"}, {"product": "C=NC#CCCC.CCO", "reaction_energy": 162, "barrier": 337, "error": 3, "type": "loss of ethanol"}, {"product": "CCC[C@@]1(/C=N/C)O[C@H]1C", "reaction_energy": 13, "barrier": 406, "error": 3}, {"product": "C.C=C/C(=C\\N=C)OCC", "reaction_energy": 80, "barrier": 433, "error": 9, "type": "loss of methane"}]}